Computed reactant, transition state and product (electronic energies, gas phase; machine-learned potential, ±0.02 eV)

CN1CCC1F → CN1C=CC1.F (loss of hydrogen fluoride)

Reactant (Å):
C 0.224 1.656 -0.640
N -0.413 0.414 -0.268
C -0.387 -0.069 1.123
C -0.359 -1.502 0.549
C 0.072 -0.838 -0.758
F 1.474 -0.876 -0.863
H 0.128 1.806 -1.714
H -0.287 2.476 -0.136
H 1.284 1.684 -0.375
H -1.253 0.225 1.712
H 0.532 0.190 1.654
H -1.344 -1.957 0.489
H 0.363 -2.196 0.966
H -0.297 -1.162 -1.729

Transition state (Å), 1.89 eV above it:
C 0.337 1.572 -0.753
N -0.407 0.431 -0.274
C -0.567 -0.052 1.117
C -0.513 -1.470 0.494
C -0.484 -0.763 -0.780
F 1.906 -0.899 0.126
H 0.231 1.638 -1.833
H -0.034 2.479 -0.286
H 1.380 1.376 -0.491
H -1.515 0.268 1.541
H 0.290 0.207 1.729
H -1.191 -2.276 0.735
H 0.652 -1.637 0.507
H -0.346 -1.023 -1.821

Product (Å), at 0.79 eV:
C 0.326 1.518 -0.693
N -0.713 0.562 -0.346
C -0.772 0.024 1.050
C -0.738 -1.356 0.421
C -0.620 -0.769 -0.792
F 2.252 -1.239 0.348
H 0.332 1.651 -1.773
H 0.097 2.478 -0.234
H 1.320 1.191 -0.371
H -1.685 0.303 1.572
H 0.106 0.300 1.634
H -0.975 -2.348 0.768
H 1.336 -1.377 0.247
H -0.529 -1.088 -1.820

Changing bonds at start, saddle and product (Å; atoms numbered as listed): C4-H13 1.08, 1.18, 2.08; C5-F6 1.41, 2.56, 3.13; F6-H13 2.51, 1.50, 0.93


CSC1(C)NCC(=O)C1=O → C=S.CC1=C(O)C(=O)CN1

Reactant (Å):
C 0.560 2.503 -0.054
S -0.021 1.154 -1.099
C -0.466 -0.155 0.140
C -1.472 0.299 1.164
N -0.876 -1.343 -0.580
C 0.290 -1.964 -1.224
C 1.427 -1.621 -0.285
O 2.527 -2.097 -0.254
C 0.894 -0.535 0.672
O 1.468 -0.081 1.627
H -0.265 2.980 0.466
H 1.296 2.137 0.661
H 1.032 3.220 -0.720
H -2.397 0.598 0.676
H -1.082 1.138 1.737
H -1.677 -0.523 1.849
H -1.631 -1.153 -1.224
H 0.525 -1.561 -2.214
H 0.170 -3.041 -1.299

Transition state (Å), 1.42 eV above it:
C 1.074 2.442 -0.115
S 0.140 1.467 -1.119
C -0.711 -0.473 0.354
C -1.765 0.173 1.169
N -0.992 -1.431 -0.543
C 0.209 -1.908 -1.222
C 1.344 -1.234 -0.445
O 2.520 -1.443 -0.603
C 0.684 -0.340 0.537
O 1.262 0.419 1.404
H 0.572 3.218 0.454
H 1.324 1.472 0.860
H 2.084 2.670 -0.440
H -2.594 0.501 0.546
H -1.345 1.026 1.694
H -2.138 -0.544 1.903
H -1.901 -1.490 -0.966
H 0.237 -1.583 -2.261
H 0.299 -2.990 -1.171

Product (Å), at 0.70 eV:
C 0.853 2.839 -0.777
S -0.189 1.883 -1.547
C -0.720 -0.591 0.548
C -1.827 -0.001 1.337
N -0.984 -1.580 -0.402
C 0.262 -1.868 -1.118
C 1.321 -1.107 -0.342
O 2.533 -1.138 -0.485
C 0.606 -0.336 0.642
O 1.232 0.502 1.501
H 0.530 3.530 -0.006
H 2.177 0.380 1.337
H 1.916 2.816 -0.997
H -2.593 0.406 0.675
H -1.454 0.800 1.970
H -2.292 -0.764 1.962
H -1.783 -1.384 -0.987
H 0.232 -1.500 -2.144
H 0.485 -2.933 -1.129

Bond lengths, start to saddle to product (Å; atoms in order): C1-H12 1.09, 1.40, 3.50; S2-C3 1.86, 2.58, 3.29; O10-H12 2.42, 1.19, 0.97